Computed activation energies (gas phase, electronic energies; relative to separate molecules; closed-shell steps only)

CC(=O)N[C@@H]1[C@@H]2[C@H]1[C@@H]2S(C)(=O)=O
- CC(=O)NC1C2C(=S(C)(=O)O)C12: Ea = 61.8 ± 0.8 kcal/mol
- C=S(=O)(O)C1C2C(NC(C)=O)C21: Ea = 63.9 ± 0.9 kcal/mol

---

NCC1CPO1.ON=C=C=C=S
- NCC1CP(C(=C=S)/C=N\O)O1: Ea = 16.8 ± 0.8 kcal/mol
- NCC1C[P-]O1.ON=C=CC#[S+]: Ea = 28.4 ± 2.2 kcal/mol
- O/N=C/C#CSNCC1CPO1: Ea = 41.8 ± 0.9 kcal/mol

---

C=NC(C)(NC)OC=O
- C=N/C(C)=N\C.O=CO: Ea = 16.2 ± 0.7 kcal/mol
- C=N/C(C)=N/C.O=CO: Ea = 17.3 ± 0.7 kcal/mol
- CN/C(C)=N/COC=O: Ea = 18.4 ± 0.7 kcal/mol

---

C/C(CO)=C(/C)CC(=S)C=O
- C=C1CC(=S)[C@@H](O)[C@@]1(C)CO: Ea = 41.6 ± 0.8 kcal/mol
- C=C(CO)/C(C)=C\C(S)C=O: Ea = 50.8 ± 0.8 kcal/mol
- CC12C[C-]3C(O1)[S+]3C2(C)CO: Ea = 61.5 ± 2.1 kcal/mol
- C[C@@H](CO)[C@@]1(C)C[C@]12SC2=O: Ea = 62.1 ± 2.1 kcal/mol

---

C#COC(C)(N)OC
- C=C=O.COC(C)=N: Ea = 7.2 ± 0.6 kcal/mol
- C#CO.COC(C)=N: Ea = 25.1 ± 0.6 kcal/mol
- C#COC(C)=N.CO: Ea = 58.4 ± 0.6 kcal/mol

---

C=C(C)C1N=C=C(F)O1
- C=C(C)C=[N+]=C=C([O-])F: Ea = 1.0 ± 0.6 kcal/mol

---

C[C@@H]1N[C@H](S)C(C)(C)O1
- C[C@@H]1[NH2+][C@H]([S-])C(C)(C)O1: Ea = 30.4 ± 0.6 kcal/mol
- C=CNC(S)C(C)(C)O: Ea = 59.4 ± 0.7 kcal/mol
- C/C=N\C(S)C(C)(C)O: Ea = 63.4 ± 0.7 kcal/mol
- CC(C)OC(C)NC=S: Ea = 65.9 ± 0.7 kcal/mol
- C=C(C)[C@@H](S)N[C@@H](C)O: Ea = 72.0 ± 0.6 kcal/mol
- C=COC(C)(C)C(N)S: Ea = 78.8 ± 0.6 kcal/mol
- CC(C)=C(S)NC(C)O: Ea = 87.1 ± 0.7 kcal/mol

---

C=N[C@@H](C)[C@](C)(S)C(C)C
- C/C=N/C.CC(=S)C(C)C: Ea = 48.5 ± 0.7 kcal/mol
- C=N/C(C)=C(/C)C(C)C.S: Ea = 68.3 ± 0.7 kcal/mol
- C=NC(C)C(C)=S.CCC: Ea = 70.5 ± 0.7 kcal/mol
- C=NCC.CC(=S)C(C)C: Ea = 78.3 ± 0.7 kcal/mol
- C.C=NC(C)C(=S)C(C)C: Ea = 81.3 ± 0.7 kcal/mol
- C=CC.C=N[C@@H](C)[C@H](C)S: Ea = 106.8 ± 0.7 kcal/mol